Computed barriers and reaction energies (gas phase, no zero-point energy; products apart; ±0.6 kcal/mol)

CC/C(=C(\F)[CH2:2][O:3]C)[OH:1] → CCC(C(F)=[CH2:2])=[O:1].C[OH:3] (loss of methanol): broken O1–H4, C2–O3; formed O3–H4; reaction energy +3.9 kcal/mol, barrier 32.6 kcal/mol

CC/[C:1](O)=C(\F)[CH2:2][O:3][CH3:4] → CC[CH:1](O)C(F)=[CH2:2].[O:3]=[CH2:4] (loss of formaldehyde): broken C2–O3, C4–H5; formed C1–H5; reaction energy +11.6 kcal/mol, barrier 56.2 kcal/mol

COC/C(F)=[C:2](/[CH2:1]C)[OH:3] → COCC(F)=[C:2]=[CH:1]C.[OH2:3] (loss of water): broken C1–H4, C2–O3; formed O3–H4; reaction energy +31.1 kcal/mol, barrier 88.3 kcal/mol

CN/[C:1](=C(\F)[O:3][SiH3:4])[OH:2] → C[NH+]=[C:1]=C(F)[O-:3].[OH:2][SiH3:4] (fragmentation): broken C1–O2, O3–Si4; formed O2–Si4; reaction energy +16.9 kcal/mol, barrier 33.9 kcal/mol

C[NH:1]/C(=C(\F)O[SiH3])[OH:2] → C[NH2+:1]/C(=C(\F)O[SiH3])[O-:2] ([1,3] hydrogen shift): broken O2–H3; formed N1–H3; reaction energy +17.9 kcal/mol, barrier 38.0 kcal/mol

CN/C(=C(\F)O[SiH3:2])[OH:1] → CNC1=C(F)O[SiH2:2][O:1]1.[H:3][H:4] (loss of hydrogen): broken O1–H3, Si2–H4; formed O1–Si2, H3–H4; reaction energy -6.9 kcal/mol, barrier 39.5 kcal/mol

CN/C(O)=[C:1](\[F:2])[O:3][SiH3:4] → CNC(O)=[C:1]=[O:3].[F:2][SiH3:4] (fragmentation): broken C1–F2, O3–Si4; formed F2–Si4; reaction energy +8.1 kcal/mol, barrier 42.0 kcal/mol

C[NH:1]/[C:2](=C(\F)O[SiH3])[OH:3] → C[N:1]=[C:2]=C(F)O[SiH3].[OH2:3] (loss of water): broken N1–H4, C2–O3; formed O3–H4; reaction energy +29.0 kcal/mol, barrier 69.9 kcal/mol